Easiest reactions found, calculated (gas phase, no zero-point energy; products apart; closed-shell steps only)

**C=C=COC(C)=O**
→ C#CCOC(C)=O: reaction energy 0.00 ± 0.01 eV, activation energy 1.92 ± 0.01 eV  ([3,3] sigmatropic shift)
→ C=C(C=O)C(C)=O: reaction energy -0.70 ± 0.01 eV, activation energy 2.15 ± 0.02 eV  ([1,3] shift of a group)
→ C=C=O.C=CC=O: reaction energy 0.51 ± 0.01 eV, activation energy 2.38 ± 0.01 eV  (loss of ketene)
→ C=C=CO.C=C=O: reaction energy 1.59 ± 0.01 eV, activation energy 3.24 ± 0.01 eV  (loss of ketene)
→ C=C=COC(=C)O: reaction energy 1.14 ± 0.01 eV, activation energy 3.26 ± 0.01 eV  ([1,3] hydrogen shift)
→ C#CC=O.CC=O: reaction energy 1.36 ± 0.01 eV, activation energy 3.32 ± 0.01 eV  (loss of acetaldehyde)
→ CC1=COC(=O)C1: reaction energy -1.45 ± 0.01 eV, activation energy 3.86 ± 0.01 eV

**FC(F)(F)c1ccc(C=C=C[SiH3])cc1**
→ FC(F)(F)c1ccc(/C=C/C=[SiH2])cc1: reaction energy 0.23 ± 0.04 eV, activation energy 2.27 ± 0.04 eV  ([1,3] hydrogen shift)
→ FC(F)(F)C1=CC=C2[C@H]3[C@@H]1/C(=C\[SiH3])[C@@H]23: reaction energy 3.33 ± 0.04 eV, activation energy 4.87 ± 0.05 eV

**C=C(C)C=C=Cc1ccncc1**
→ CC1=CC=C(c2ccncc2)C1: reaction energy -1.35 ± 0.04 eV, activation energy 2.99 ± 0.04 eV

**CN(C)C=C=CS**
→ C[NH+](C)C=C=C[S-]: reaction energy 1.07 ± 0.02 eV, activation energy 1.31 ± 0.02 eV  ([1,5] hydrogen shift)
→ CN(C)/C=C/C=S: reaction energy -1.09 ± 0.02 eV, activation energy 1.65 ± 0.02 eV  ([1,3] hydrogen shift)
→ CN(C)C#CC=S.[H][H]: reaction energy 1.42 ± 0.02 eV, activation energy 2.82 ± 0.02 eV  (loss of hydrogen)

**OCC=C=CF**
→ C#CCF.C=O: reaction energy 0.84 ± 0.02 eV, activation energy 2.01 ± 0.02 eV  (loss of formaldehyde)
→ O=CC/C=C/F: reaction energy -1.14 ± 0.02 eV, activation energy 2.29 ± 0.02 eV
→ C#CC(F)CO: reaction energy -0.14 ± 0.02 eV, activation energy 2.76 ± 0.02 eV  ([1,3] shift of a group)
→ F/C=C/C1CO1: reaction energy -0.22 ± 0.02 eV, activation energy 2.88 ± 0.02 eV
→ C=C/C(O)=C/F: reaction energy -1.01 ± 0.02 eV, activation energy 3.00 ± 0.02 eV  ([1,3] shift of a group)
→ C#C/C=C/O.F: reaction energy 0.08 ± 0.02 eV, activation energy 3.07 ± 0.02 eV  (loss of hydrogen fluoride)
→ C=C=C=CF.O: reaction energy 0.75 ± 0.02 eV, activation energy 3.14 ± 0.02 eV  (loss of water)
→ C=C=CF.C=O: reaction energy 0.86 ± 0.02 eV, activation energy 3.28 ± 0.02 eV  (loss of formaldehyde)
→ OC1C/C1=C/F: reaction energy 0.11 ± 0.02 eV, activation energy 3.52 ± 0.09 eV

**C[Si](C)(C)C=C=CCN**
→ C#CC[Si](C)(C)C.C=N: reaction energy 1.09 ± 0.03 eV, activation energy 2.24 ± 0.03 eV
→ C[Si](C)(C)[CH-]C#CC[NH3+]: reaction energy 2.46 ± 0.03 eV, activation energy 2.72 ± 0.03 eV  ([1,3] hydrogen shift)
→ C#C/C=C/N.C[SiH](C)C: reaction energy 1.27 ± 0.03 eV, activation energy 3.21 ± 0.03 eV
→ C#CC(CN)[Si](C)(C)C: reaction energy 0.17 ± 0.03 eV, activation energy 3.29 ± 0.09 eV  ([1,3] shift of a group)
→ C=C=C[Si](C)(C)C.C=N: reaction energy 0.99 ± 0.03 eV, activation energy 3.32 ± 0.03 eV
→ C[Si](C)(C)C1=CNCC1: reaction energy -1.09 ± 0.03 eV, activation energy 3.55 ± 0.03 eV
→ C[Si](C)(C)C1C=CCN1: reaction energy -0.67 ± 0.03 eV, activation energy 4.71 ± 0.03 eV